Calculated barriers (electronic energies, gas phase; relative to separate molecules; from a machine-learned potential, ±0.8 kcal/mol)

From C#N.O=C1C=CC(=O)N1
- N=COC1=NC(=O)C=C1: activation energy 33.9 kcal/mol  (addition)
- N#CC(=O)/C=C\C(N)=O: activation energy 56.3 kcal/mol
- O=C=CC1N=CNC1=O: activation energy 58.9 kcal/mol
- N=C/C=C\C(=O)N=C=O: activation energy 70.8 kcal/mol
- O=C1NC2=CC1N=CO2: activation energy 74.7 kcal/mol  ([4+2] cycloaddition)

From N=C(N)C(O)Br.O=C1CC1OP
- N=C(NC(=O)CCOP)C(O)Br: activation energy 38.8 kcal/mol

From O=C1C=CC(=O)N1.c1c[nH]cn1
- O=C1NC(=O)[C@H]2[C@@H]1[C@@H]1C=N[C@H]2N1: activation energy 17.7 kcal/mol  ([4+2] cycloaddition)
- O=C1C=C[C@@]2(N1)O[C@H]1C=N[C@@H]2N1: activation energy 38.5 kcal/mol  ([4+2] cycloaddition)
- O=C1C=CC(OC2CN=CN2)=N1: activation energy 46.1 kcal/mol  (addition)
- O=C1C=C(C2N=CCN2)C(=O)N1: activation energy 50.0 kcal/mol  (addition)
- O=C1NC2=C[C@@H]1[C@@H]1N=CN[C@@H]1O2: activation energy 68.5 kcal/mol  ([4+2] cycloaddition)
- O=C1NC2=C[C@@H]1[C@H]1N=CN[C@H]1O2: activation energy 70.9 kcal/mol  ([4+2] cycloaddition)
- O=C1NC2=C[C@@H]1[C@@H]1NC=N[C@@H]1O2: activation energy 71.3 kcal/mol  ([4+2] cycloaddition)